Computed reactions and their energies (gas phase, no zero-point energy; reactants and products apart; closed-shell steps only)

**N=C1CC=C1Cl**
  N#CC/C=C/Cl   ΔE = -20.8 ± 0.4 kcal/mol
  C/C=C(/Cl)C#N   ΔE = -21.2 ± 0.4 kcal/mol
  Cl.N#CC1=CC1   ΔE = +28.4 ± 0.4 kcal/mol  (loss of hydrogen chloride)
  N=C1[C@@H]2C[C@]12Cl   ΔE = +27.6 ± 0.4 kcal/mol
  NC1=CC=C1Cl   ΔE = +38.0 ± 0.4 kcal/mol  ([1,3] hydrogen shift)

---

**C[C@@H]1O[C@H]2C[C@](F)(C2)[C@H]1Cl**
  CC1=C[C@]2(F)C[C@@H](C2)O1.Cl   ΔE = +12.5 ± 0.7 kcal/mol  (loss of hydrogen chloride)
  C=CO[C@@H](C)[C@H](Cl)C(=C)F   ΔE = +16.0 ± 0.7 kcal/mol
  C=C[C@H](Cl)[C@]1(F)C[C@H](O)C1   ΔE = +9.7 ± 0.7 kcal/mol
  C[C@H](O)[C@H](Cl)[C@@]1(F)C=CC1   ΔE = +14.1 ± 0.7 kcal/mol
  C[C@H](O)[C@H](Cl)[C@]1(F)C=CC1   ΔE = +13.6 ± 0.7 kcal/mol
  C/C=C(\Cl)[C@]1(F)C[C@H](O)C1   ΔE = +7.5 ± 0.7 kcal/mol

---

**C/C(=C\N)CO.N=CC1(Cl)CO1**
  C[C@@](C=N)(CO)NC[C@]1(Cl)CO1   ΔE = -16.5 ± 0.9 kcal/mol  (addition)
  C=C(CO)[C@@H](N)[C@H](N)[C@]1(Cl)CO1   ΔE = -16.3 ± 0.8 kcal/mol  (addition)

---

**C=C=C(C)OP.N=CCF**
  C#C[C@@](C)(OP)[C@H](N)CF   ΔE = -17.8 ± 0.7 kcal/mol  (addition)

---

**SN[C@]12C[C@H](CN1)C2**
  C=CCNC(=C)NS   ΔE = +1.6 ± 0.6 kcal/mol
  S[N-][C@]12C[C@H](C[NH2+]1)C2   ΔE = +36.8 ± 0.6 kcal/mol  ([1,3] hydrogen shift)
  NCC1CC(=NS)C1   ΔE = -3.5 ± 0.6 kcal/mol
  NCC1C=C(NS)C1   ΔE = +5.2 ± 0.6 kcal/mol

---

**C[C@@H]1SOC(=O)[C@]1(C)O**
  CC(=O)C(C)SO.[C-]#[O+]   ΔE = +15.2 ± 0.6 kcal/mol  (loss of carbon monoxide)
  C=CC(C)(O)C(=O)OS   ΔE = +20.6 ± 0.6 kcal/mol
  C=C1C(=O)OSC1C.O   ΔE = +16.1 ± 0.6 kcal/mol  (loss of water)
  CC1(O)CCSOC1=O   ΔE = +3.7 ± 0.6 kcal/mol